Calculated reaction energies (electronic energies, gas phase; products apart, ions in contact; closed-shell steps only; machine-learned potential)

Start: C=CCOC(=O)CCN
  CC1CO/C(=C/CN)O1   energy change +55 ± 3 kJ/mol
  C=CCOC1(O)CCN1   energy change +118 ± 3 kJ/mol
  C/C=C\OC(=O)CCN   energy change -13 ± 3 kJ/mol
  C=C=C.NCCC(=O)O   energy change +103 ± 3 kJ/mol
  C=CCO/C(O)=C\CN   energy change +125 ± 3 kJ/mol
  NCCC1(O)CC=CO1   energy change +19 ± 3 kJ/mol
  NCC=C1OCCCO1   energy change +77 ± 3 kJ/mol
  C=CCOC(C)=O.C=N   energy change +94 ± 3 kJ/mol

* * *

Start: C=CC(OC(=O)CSC)OC(F)(F)F
  CSCC(=O)OC/C=C/OC(F)(F)F   energy change +9 ± 4 kJ/mol
  CSCC1(O)CC=C(OC(F)(F)F)O1   energy change +13 ± 4 kJ/mol
  CSCC(=O)CCC(=O)OC(F)(F)F   energy change -75 ± 4 kJ/mol
  CSCC(=O)OC(=O)CCC(F)(F)F   energy change -105 ± 4 kJ/mol

* * *

Start: CC[C@@H](P)C[C@H](C)N
  C=CCC(P)CC.N   energy change +70 ± 2 kJ/mol
  CC.CC(N)CC=P   energy change +86 ± 2 kJ/mol
  C.CCC(P)CC=N   energy change +69 ± 2 kJ/mol
  CC(C)N.CCC=P   energy change +85 ± 2 kJ/mol
  C=C.CC(N)CCP   energy change +104 ± 2 kJ/mol
  CCC(P)CCCN   energy change +14 ± 2 kJ/mol

* * *

Start: C#CC(=N)C(C)(C#N)/C=N/C
  C#CC#N.CN/C=C(\C)C#N   energy change +22 ± 3 kJ/mol
  C#CC#N.C/N=C/C(C)=C=N   energy change +112 ± 3 kJ/mol
  C#C[C@@]1(N)C[C@@]1(C#N)/C=N/C   energy change +40 ± 3 kJ/mol

* * *

Start: C=CC([SiH3])OC(=O)CC(C)C
  C=CC1O[SiH2]1.CC(C)CC=O   energy change +110 ± 3 kJ/mol
  CC(C)CC(=O)OC/C=C/[SiH3]   energy change -17 ± 3 kJ/mol
  C=CC=[SiH2].CC(C)CC(=O)O   energy change +106 ± 3 kJ/mol

* * *

Start: C=C/C=C\N
  C/C=C\C=N   energy change -4 ± 2 kJ/mol
  NC1C=CC1   energy change +65 ± 1 kJ/mol
  C/C=C/C=N   energy change -12 ± 2 kJ/mol
  C=C=CC=N.[H][H]   energy change +194 ± 2 kJ/mol

* * *

Start: CC(C)(F)NOCBr
  CC(C)=NOCBr.F   energy change +21 ± 2 kJ/mol
  C=C(C)NOCBr.F   energy change +82 ± 2 kJ/mol
  C/[NH+]=C(/C)F.C=O.[Br-]   energy change -78 ± 3 kJ/mol
  C/[NH+]=C(\C)F.C=O.[Br-]   energy change -57 ± 3 kJ/mol
  Br.CC1(F)CCON1   energy change +31 ± 2 kJ/mol

* * *

Start: C#CC(C=C)OC(=O)CC(C)=O
  C#C/C=C/COC(=O)CC(C)=O   energy change -23 ± 2 kJ/mol
  C=CC=C=COC(=O)CC(C)=O   energy change -17 ± 2 kJ/mol
  CC(=O)CC(=O)OC1=CCC=C1   energy change -155 ± 2 kJ/mol
  C=CC1OC(=O)C=C(C)OC1=C   energy change -63 ± 2 kJ/mol

* * *

Start: C=C(/C=C/CC)CO
  CC/C=C/C1(C)CO1   energy change +40 ± 1 kJ/mol
  C/C(=C/C1CC1)CO   energy change +42 ± 1 kJ/mol

* * *

Start: CC1=NNC(C)N(C)C1
  C/C=N/N=C(/C)CNC   energy change +38 ± 3 kJ/mol
  C=CN(C)CC(C)N=N   energy change +96 ± 3 kJ/mol
  CC(=N)CN(C)C(C)=N   energy change -69 ± 3 kJ/mol
  CN1C[C@@]2(C)C[C@@H]1NN2   energy change +13 ± 3 kJ/mol

* * *

Start: CC(Cl)C(O)(O)Br
  Br.CC(Cl)C(=O)O   energy change -3 ± 2 kJ/mol
  Br.CC(Cl)=C(O)O   energy change +86 ± 2 kJ/mol
  CC(Br)C(O)(O)Cl   energy change -3 ± 2 kJ/mol
  CC(Cl)C(=O)Br.O   energy change +31 ± 2 kJ/mol

* * *

Start: C=CCOC(=O)CCC
  C/C=C\OC(=O)CCC   energy change -13 ± 2 kJ/mol
  C=C=C.CCCC(=O)O   energy change +103 ± 2 kJ/mol
  CCC=C1OCCCO1   energy change +72 ± 2 kJ/mol
  CCCC1(O)CC=CO1   energy change +13 ± 2 kJ/mol
  C=CCO/C(O)=C/CC   energy change +119 ± 2 kJ/mol
  C=CCO.CCC=C=O   energy change +173 ± 2 kJ/mol
  C=CC(=O)CCC.C=O   energy change +124 ± 2 kJ/mol
  CC1CCCOC(=O)C1   energy change -63 ± 2 kJ/mol